Calculated reactions (gas phase, electronic energies; relative to the pair in contact; from a machine-learned potential)

# O=C[N+](=O)[O-].[Br-]

| product | barrier (kcal/mol) |
|---|---|
| O=[NH+][O-].[Br-].[C-]#[O+] | 19.9 ± 0.5 |
| O=NC([O-])OBr | 59.8 ± 0.5 |

# C[N+](C)=C/C=C(\N)O.N

| product | barrier (kcal/mol) |
|---|---|
| CN(C)/C=C/C(N)=O.[NH4+] | 10.9 ± 0.6 |
| CN(C)/C=C/C(=N)O.[NH4+] | 52.4 ± 0.6 |
| C=CC(N)=O.C=NC.[NH4+] | 90.9 ± 0.6 |

# O=CC1CC1.O=[N+]=O

| product | barrier (kcal/mol) |
|---|---|
| O=NO.[O+]#CC1CC1 | 33.9 ± 2.1 |

# O=CC(F)(F)F.O=N[O-]

| product | barrier (kcal/mol) |
|---|---|
| O=NOC(F)(F)C([O-])F | 35.1 ± 0.6 |
| O=C[O-].O=NC(F)(F)F | 38.7 ± 0.6 |
| O=C[N+]([O-])([O-])C(F)(F)F | 49.1 ± 0.6 |